Computed reactions and their energies (gas phase, electronic energies; products apart, ions in contact; closed-shell steps only; from a machine-learned potential)

{"reactant": "O=[N+]([O-])C1=NOCC1", "reactions_kcal_mol": [{"product": "N#CCC[O-].O=[N+]=O", "reaction_energy": 29, "error": 2}, {"product": "O=NOC1=NOCC1", "reaction_energy": -5, "error": 1, "type": "[1,2] shift of a group"}, {"product": "C=C/C(N=O)=[N+](/[O-])O", "reaction_energy": 31, "error": 1}, {"product": "CC=O.N#C[N+](=O)[O-]", "reaction_energy": 3, "error": 1, "type": "loss of acetaldehyde"}]}
{"reactant": "COC(=O)C1=NOCC1", "reactions_kcal_mol": [{"product": "COC(=O)C1=CC[OH+][N-]1", "reaction_energy": 59, "error": 1, "type": "hydrogen shift"}, {"product": "C/C=C(\\N=O)C(=O)OC", "reaction_energy": 26, "error": 1}, {"product": "COC1(O)C2=CCON21", "reaction_energy": 77, "error": 1}, {"product": "C=CC(N=O)C(=O)OC", "reaction_energy": 30, "error": 1}, {"product": "CC1=NOCC1.O=C=O", "reaction_energy": -20, "error": 1, "type": "loss of carbon dioxide"}]}